Calculated reactions (gas phase, electronic energies; closed-shell steps only; ±0.7 kcal/mol)

CCOC(C)(/C=N/C)OC

| product | barrier (kcal/mol) | kind |
|---|---|---|
| C=O.CCO/C(C)=C/NC | 51.6 | loss of formaldehyde |
| C=N/C=C(\C)OC.CCO | 81.3 | loss of ethanol |

C/N=C1\CCC(=O)[Si]1(C)O

| product | barrier (kcal/mol) | kind |
|---|---|---|
| C=N[C@]12CC[C@@]1(O)[Si@]2(C)O | 56.3 |  |
| C=N[C@]12CC[C@@]1(O)[Si@@]2(C)O | 58.0 |  |

C=C(C)NC(C)SC

| product | barrier (kcal/mol) | kind |
|---|---|---|
| C=CSC.CC(C)=N | 54.1 |  |
| CSC(C)N=C(C)C | 63.5 | [1,3] hydrogen shift |
| C=C(C)NSC(C)C | 94.4 |  |